Calculated reactions (gas phase, no zero-point energy; machine-learned potential, ±0.6 kcal/mol)

N/C=C/SC(O)NN

| product | barrier (kcal/mol) |
|---|---|
| N/C=C/S.NNC=O | 28.7 |
| NCC=S.NNC=O | 28.8 |
| N/N=C/O.NCC=S | 37.6 |